Computed reactions, easiest found (electronic energies, gas phase; products apart)

C[C@@H]1C[C@H]2S[C@@H]12
- CC1CC=C1S: activation energy 229 ± 9 kJ/mol   reaction energy +5 ± 2 kJ/mol
- CC1C=C(S)C1: activation energy 236 ± 9 kJ/mol   reaction energy +7 ± 2 kJ/mol
- CC1=CC(S)C1: activation energy 253 ± 2 kJ/mol   reaction energy +6 ± 2 kJ/mol
- C[C@@H]1C=C[C@H]1S: activation energy 259 ± 2 kJ/mol   reaction energy +17 ± 2 kJ/mol

---

S=C=C1OCP1
- C=[PH]=C([O-])C#[S+]: activation energy 176 ± 9 kJ/mol   reaction energy +97 ± 9 kJ/mol  (ring opening)
- C=O.P=C=C=S: activation energy 194 ± 9 kJ/mol   reaction energy +41 ± 2 kJ/mol  (retro-[2+2] cycloaddition)
- S=C1PC12CO2: activation energy 244 ± 9 kJ/mol   reaction energy +50 ± 2 kJ/mol
- OCP=C=C=S: activation energy 264 ± 2 kJ/mol   reaction energy -56 ± 2 kJ/mol

---

CC(O)C(=O)C=O
- CC=O.O=C=CO: activation energy 217 ± 1 kJ/mol   reaction energy +160 ± 1 kJ/mol  (loss of acetaldehyde)
- C[C@@H]1O[C@H](O)C1=O: activation energy 220 ± 1 kJ/mol   reaction energy +44 ± 1 kJ/mol
- CC(=O)/C(O)=C\O: activation energy 232 ± 1 kJ/mol   reaction energy -20 ± 1 kJ/mol
- CC(O)[C]O.[C-]#[O+]: activation energy 268 ± 1 kJ/mol   reaction energy +208 ± 1 kJ/mol  (loss of carbon monoxide)
- C/C(O)=C(\O)C=O: activation energy 321 ± 1 kJ/mol   reaction energy -13 ± 1 kJ/mol  ([1,3] hydrogen shift)